Ring closure (ring of 7): 4 computed examples (gas phase, electronic energies; machine-learned potential, ±0.6 kcal/mol)

(barrier; kcal/mol)
CC#CC(Cl)CCC[O-] | CC1=[C-]C(Cl)CCCO1 | 11.6
C#CC(Cl)CCC[O-] | ClC1[C-]=COCCC1 | 13.0
C#CCC(Cl)CCC[O-] | [CH-]=C1CC(Cl)CCCO1 | 13.2
[O-]CCCC(Cl)c1ccc(F)cc1 | FC1=C[C@@H]2OCCC[C@H](Cl)C2=C[CH-]1 | 19.6